Computed reactions and barriers (electronic energies, gas phase; relative to separate molecules; products in contact; ±0.7 kcal/mol)

C[S+](C)[CH2-:3].ClC/C=C/[CH2:1][Cl:2] → C[S+](C)[CH2:3][CH2:1]/C=C/CCl.[Cl-:2] (substitution at carbon): broken C1–Cl2; formed C1–C3; reaction energy -43 kcal/mol, Ea = 19 kcal/mol